Computed activation energies (electronic energies, gas phase; relative to separate molecules; closed-shell steps only; from a machine-learned potential)

reaction, barrier (kcal/mol)
C[C@]12CS[C@H]1N2.O=C1SNC1=S>>CC12CSC1[NH+]2C(=O)C(=S)N[S-],3 ± 1
C=NCC(CNC)N(C)C>>C=[NH+][CH-]C(CNC)N(C)C,72 ± 1
C=NCC(CNC)N(C)C>>[C-]#[N+]CC(CNC)N(C)C.[H][H],89 ± 1
C=NCC(CNC)N(C)C>>C=N.C=NCC(C)N(C)C,90 ± 2
C=NCC(CNC)N(C)C>>CN(C)C1CNCCNC1,92 ± 1
CN/C=C\N=O>>C/N=C/C=N\O,2 ± 1
CN/C=C\N=O>>CNC=C=NO,58 ± 1
CN/C=C\N=O>>CO/N=C\C=N,69 ± 1
CN/C=C\N=O>>C1=NOCNC1,88 ± 1
O/C=C1\CCON1>>O=CC1CCON1,62 ± 1
CSC1=C(CBr)CS1>>C=C(CBr)C(=S)SC,26 ± 1
CCN=C=C(Cl)CN>>C=C.N#CC(Cl)CN,39 ± 1
CCN=C=C(Cl)CN>>C=C(Cl)/C(N)=N/CC,52 ± 1
CCN=C=C(Cl)CN>>CC/N=C1\NCC1Cl,71 ± 1
CCN=C=C(Cl)CN>>C=N.CCN=C=CCl,77 ± 1
CCN=C=C(Cl)CN>>CCNC1=C(Cl)CN1,77 ± 1
CCC(=O)C(OC)SCO>>CC[C@]1(O)OCS[C@@H]1OC,44 ± 1
CCC(=O)C(OC)SCO>>CC/C(O)=C\OC.OC=S,47 ± 1
CCC(=O)C(OC)SCO>>C=O.CC/C(O)=C\SCO,58 ± 1
CCC(=O)C(OC)SCO>>CC.COC1SCOC1=O,77 ± 1
CCC(=O)C(OC)SCO>>C/C=C(\O)C(OC)SCO,77 ± 1
C=C(C)/C=C\OC(=C)C>>C=C(C)OC1C=C(C)C1,51 ± 1
C=C(C)/C=C\OC(=C)C>>C#CC.C=C(C)CC=O,62 ± 1
C=C(C)/C=C\OC(=C)C>>C=C(C)CC=O.C=C=C,65 ± 1
C=C(C)/C=C\OC(=C)C>>C=C(C)[C@H]1C[C@@]2(C)O[C@@H]12,71 ± 2
C=C(C)/C=C\OC(=C)C>>C#CC.C=C(C)/C=C\O,84 ± 1
CC(=S)SN=O.CSCC(Cl)Cl>>CC(=S)S.CSC(N=O)C(Cl)Cl,45 ± 1
CC(=S)SN=O.CSCC(Cl)Cl>>CSC(C)=S.O=NSCC(Cl)Cl,65 ± 1
CC(=S)SN=O.CSCC(Cl)Cl>>CS[C@H](C(Cl)Cl)[C@@](C)(S)SN=O,68 ± 1
C=C(C)C1=NCON=C1C>>C=N/C(C(=C)C)=C(/C)N=O,37 ± 1
C=C(C)C1=NCON=C1C>>C=C(C)C1=C(C)NOC=N1,49 ± 1
CN(S)NCBr.N=C(O)C#[N+][S-]>>CN([S-])NCBr.N=C(O)C=[N+]=S,16 ± 1
C[C@]1(F)CC[C@@H]1Br>>C[C@@]1(Br)CC[C@H]1F,60 ± 1
C[C@]1(F)CC[C@@H]1Br>>C=C1CCC1Br.F,63 ± 1
C[C@]1(F)CC[C@@H]1Br>>CC1=CCC1Br.F,65 ± 1
C[C@]1(F)CC[C@@H]1Br>>CC1=C(Br)CC1.F,65 ± 1
C[C@]1(F)CC[C@@H]1Br>>Br.CC1(F)C=CC1,65 ± 1
C[C@]1(F)CC[C@@H]1Br>>C=CC(C)(F)CBr,82 ± 2